Loss of formaldehyde, calculated barrier and reaction energy (gas phase, electronic energies; products apart; closed-shell steps only)

barrier, reaction energy in kcal/mol
- C=C=C(F)CO → C=O.CC#CF: 53.6 ± 0.4, 31.8 ± 0.4
- CCO/C(F)=N/CSCO → C=O.CCO/C(F)=[NH+]/C[S-]: 42.3 ± 0.7, 55.3 ± 0.7
- CNCC(C)CCO → C=O.CNCC(C)C: 91.7 ± 0.6, 17.2 ± 0.6
- CS/C(C)=C/CO → C=C(C)SC.C=O: 74.5 ± 2.1, 18.0 ± 0.5
- COC1(/N=C/Br)CO1 → BrC/N=C1/CO1.C=O: 55.1 ± 0.6, 21.1 ± 0.6